Easiest reactions found, calculated (gas phase, electronic energies; from a machine-learned potential)

# NC1PC12CC2
1. N=CC1(P)CC1; barrier 30.3 ± 2.0 kcal/mol, ΔE -10.2 ± 0.4 kcal/mol
2. NC(P)=C1CC1; barrier 56.9 ± 2.0 kcal/mol, ΔE 4.0 ± 0.4 kcal/mol
3. CCC1=PC1N; barrier 64.9 ± 0.4 kcal/mol, ΔE -8.3 ± 0.4 kcal/mol
4. C[C@]12CP1[C@H]2N; barrier 71.8 ± 2.0 kcal/mol, ΔE -15.9 ± 0.4 kcal/mol